[3,3] sigmatropic shift: 12 computed examples (electronic energies, gas phase; closed-shell steps only)

(barrier, reaction energy; kJ/mol)
- C#COC/C=C(\N=C)ON → C=CC(C=C=O)(N=C)ON: 67 ± 3, -150 ± 3
- C#CSC(C#N)C(C)=C=N → CC(=C=N)C=C=NC=C=S: 117 ± 3, 49 ± 3
- CCC1=C=CCNC1=C=O → C=CC1=C(CC)C(=N)C1=O: 123 ± 3, -193 ± 3
- CC(/N=C/N)N(C)C=S → C/C=N/C(N)S/C=N/C: 157 ± 3, 79 ± 3
- C=CCC(C)(N=N)OOC → C=CCN/N=C(\C)OOC: 181 ± 3, -4 ± 3
- C=C=C[C@@H]1C(=C=O)[C@H]1N → C#CCC(=O)C1=CC1N: 182 ± 3, 58 ± 3
- C=C=C[C@@H]1C(=C=O)[C@H]1N → C=C1C=CC(N)C#CO1: 185 ± 3, 74 ± 3
- C=C(S)OC(=C)C(=C)OC → C=C=C(CCC(=O)S)OC: 190 ± 3, -44 ± 3
- C=CO[SiH2]C=C → O=CCCC=[SiH2]: 205 ± 2, 167 ± 2
- O=C1CCC=NCN1CCl → C=NC1CC/C(=N/CCl)O1: 241 ± 3, 61 ± 3
- C/C=C(/C)C1NC(=O)C1=S → CC1=CNC(=C=S)OC1C: 252 ± 3, 82 ± 3
- C[C@@H]1C=C[C@@H](C)C1C=O → C/C=C/[C@@H]1OC=C[C@@H]1C: 255 ± 2, 61 ± 2